Calculated reactions, lowest barriers found (electronic energies, gas phase; products in contact; closed-shell steps only; from a machine-learned potential)

Reactions of CSCC(=[NH2+])C(C)=O
1. CSCC(=N)C(C)=[OH+]; ΔE 20.0 ± 0.6 kcal/mol; activation energy 20.8 ± 0.6 kcal/mol  ([1,4] hydrogen shift)
2. C=C=O.CSCC=[NH2+]; ΔE 17.3 ± 0.6 kcal/mol; activation energy 61.7 ± 0.6 kcal/mol  (loss of ketene)
3. C=C(O)C(=[NH2+])CSC; ΔE -1.9 ± 0.6 kcal/mol; activation energy 70.7 ± 0.6 kcal/mol  ([1,3] hydrogen shift)
4. C=C1OC1([NH3+])CSC; ΔE 38.5 ± 0.6 kcal/mol; activation energy 84.3 ± 0.6 kcal/mol

---

Reactions of CC(=[NH2+])c1ccc(C)cc1
1. C=C(N)C1C=C[C+](C)C=C1; ΔE 52.8 ± 0.7 kcal/mol; activation energy 73.7 ± 0.8 kcal/mol  ([1,3] hydrogen shift)
2. C=C(N)C1=C[CH+]C(C)=CC1; ΔE 46.4 ± 0.7 kcal/mol; activation energy 82.6 ± 0.7 kcal/mol  ([1,4] hydrogen shift)
3. CC(=N)C1C=C[C+](C)C=C1; ΔE 49.9 ± 0.7 kcal/mol; activation energy 92.8 ± 0.7 kcal/mol
4. C.Cc1ccc(C#[NH+])cc1; ΔE 39.2 ± 0.7 kcal/mol; activation energy 95.6 ± 0.7 kcal/mol  (loss of methane)

---

Reactions of CC(=[NH2+])C(C)C
1. C=CC.CC=[NH2+]; ΔE 32.1 ± 0.4 kcal/mol; activation energy 60.8 ± 0.4 kcal/mol  (loss of propene)
2. C[C@H]1C[C@@]1(C)[NH3+]; ΔE 21.9 ± 0.4 kcal/mol; activation energy 76.1 ± 0.4 kcal/mol
3. C=C([NH3+])C(C)C; ΔE 19.1 ± 0.4 kcal/mol; activation energy 82.2 ± 0.5 kcal/mol  ([1,3] hydrogen shift)
4. CC#[NH+].CCC; ΔE 44.9 ± 0.4 kcal/mol; activation energy 88.7 ± 0.4 kcal/mol
5. C.CC(C)C#[NH+]; ΔE 38.4 ± 0.4 kcal/mol; activation energy 94.6 ± 0.4 kcal/mol  (loss of methane)
6. CCCC(C)=[NH2+]; ΔE 1.4 ± 0.4 kcal/mol; activation energy 102.4 ± 0.4 kcal/mol

---

Reactions of CC(=[NH2+])Br
1. Br.CC#[NH+]; ΔE 23.6 ± 0.3 kcal/mol; activation energy 61.2 ± 0.3 kcal/mol  (loss of hydrogen bromide)
2. Br.C=C=[NH2+]; ΔE 38.1 ± 0.3 kcal/mol; activation energy 79.0 ± 0.3 kcal/mol  (loss of hydrogen bromide)
3. C=C([NH3+])Br; ΔE 17.4 ± 0.3 kcal/mol; activation energy 80.4 ± 0.3 kcal/mol  ([1,3] hydrogen shift)
4. C.[NH+]#CBr; ΔE 49.6 ± 0.3 kcal/mol; activation energy 106.9 ± 0.3 kcal/mol  (loss of methane)

---

Reactions of CC(=[NH2+])c1cccs1
1. CC(=N)c1ccc[sH+]1; ΔE 47.9 ± 0.6 kcal/mol; activation energy 53.9 ± 0.6 kcal/mol  ([1,4] hydrogen shift)
2. CC(=N)C1C=CC=[S+]1; ΔE 39.5 ± 0.6 kcal/mol; activation energy 94.1 ± 0.6 kcal/mol
3. C.N=C=C1C=CC=[S+]1; ΔE 43.1 ± 0.6 kcal/mol; activation energy 98.0 ± 0.6 kcal/mol  (loss of methane)
4. C=C=CC(=S)C(C)=[NH2+]; ΔE 56.8 ± 0.6 kcal/mol; activation energy 109.5 ± 0.6 kcal/mol

---

Reactions of CC(=[NH2+])C(F)(F)F
1. CC1(F)[NH2+]C1(F)F; ΔE 36.6 ± 0.5 kcal/mol; activation energy 53.8 ± 0.5 kcal/mol
2. C=C(N)[C+](F)F.F; ΔE 42.0 ± 0.5 kcal/mol; activation energy 67.8 ± 0.5 kcal/mol  (loss of hydrogen fluoride)
3. [NH2+]=CCC(F)(F)F; ΔE -1.8 ± 0.5 kcal/mol; activation energy 70.3 ± 0.5 kcal/mol
4. CC(=N)[C+](F)F.F; ΔE 57.6 ± 0.5 kcal/mol; activation energy 86.7 ± 0.5 kcal/mol  (loss of hydrogen fluoride)
5. C.[NH+]#CC(F)(F)F; ΔE 58.7 ± 0.5 kcal/mol; activation energy 104.4 ± 0.5 kcal/mol  (loss of methane)

---

Reactions of [NH2+]=CC[SiH3]
1. C=C[NH2+][SiH3]; ΔE 5.2 ± 0.3 kcal/mol; activation energy 36.7 ± 0.4 kcal/mol  ([1,3] shift of a group)
2. [H][H].[NH2+]=CC=[SiH2]; ΔE 41.5 ± 0.3 kcal/mol; activation energy 62.1 ± 0.3 kcal/mol  (loss of hydrogen)
3. C=C=[NH2+].[SiH4]; ΔE 57.5 ± 0.3 kcal/mol; activation energy 65.5 ± 0.3 kcal/mol
4. [NH3+]C1C[SiH2]1; ΔE 20.6 ± 0.3 kcal/mol; activation energy 67.8 ± 0.5 kcal/mol

---

Reactions of [NH2+]=CCc1ccncc1
1. C1=CC2(CC=N1)CC=[NH+]2; ΔE 39.6 ± 0.6 kcal/mol; activation energy 46.5 ± 0.6 kcal/mol
2. C1=C[C@H]2CC=[NH+][C@@H]2C=N1; ΔE 27.4 ± 0.6 kcal/mol; activation energy 69.0 ± 0.6 kcal/mol
3. N/C=C\C1=CC=[N+]=CC1; ΔE 17.2 ± 0.6 kcal/mol; activation energy 71.8 ± 0.6 kcal/mol  ([1,3] hydrogen shift)
4. C#[N+]/C=C\C(=C)CC=N; ΔE 64.9 ± 0.6 kcal/mol; activation energy 77.8 ± 0.6 kcal/mol
5. [NH3+][C@H]1C=C2C=CN=C[C@H]21; ΔE 49.0 ± 0.6 kcal/mol; activation energy 88.8 ± 0.7 kcal/mol
6. C=c1cc[n+](=CN)cc1; ΔE 3.3 ± 0.7 kcal/mol; activation energy 96.2 ± 0.7 kcal/mol  ([1,5] shift of a group)